Calculated reactions, lowest barriers found (gas phase, no zero-point energy; from a machine-learned potential, ±0.8 kcal/mol)

**C=C(C)N1CCC1C(=O)C#N**
  C/C1=N/CC/C=C(/C#N)OC1   barrier 35 kcal/mol; reaction energy -9 kcal/mol  ([3,3] sigmatropic shift)